Calculated reactions (gas phase, no zero-point energy; products apart; from a machine-learned potential)

CN[N:1]1C(C)=C[CH2:2]1>>CN/[N:1]=C(\C)C=[CH2:2]
broken N1–C2
reaction energy -99 ± 2 kJ/mol, activation energy 83 ± 2 kJ/mol

CC1=[CH:4]C[N:3]1[NH:2][CH3:1]>>CC1=[N:3]C[CH2:4]1.[CH2:1]=[NH:2]
broken C1–H5, N2–N3; formed C4–H5
reaction energy -43 ± 2 kJ/mol, activation energy 177 ± 2 kJ/mol

CC1=CC[N:3]1[NH:2][CH3:1]>>CC1=CC[NH:3]1.[CH2:1]=[NH:2]
broken C1–H4, N2–N3; formed N3–H4
reaction energy -1 ± 2 kJ/mol, activation energy 233 ± 9 kJ/mol

---

O=C1C[C:1]2(S)NN=C1[CH2:2]2>>O=C1C[C:1](S)=[NH+][N-]C1=[CH2:2]
broken C1–C2
reaction energy -132 ± 3 kJ/mol, activation energy 130 ± 9 kJ/mol

O=C1CC2([SH:1])CC1=N[NH:2]2>>O=C1CC2([S-:1])CC1=N[NH2+:2]2
broken S1–H3; formed N2–H3
reaction energy 84 ± 4 kJ/mol, activation energy 155 ± 3 kJ/mol

---

C=C(C[SH:1])[C:2](C=O)=[C:3]=O>>C=C1C[S:1][C:3](=O)[CH:2]1C=O
broken S1–H4; formed S1–C3, C2–H4
reaction energy -81 ± 3 kJ/mol, activation energy 165 ± 3 kJ/mol

C=C(C[SH:1])C(C=O)=[C:2]=[O:3]>>C=C1C[S:1][C:2]([OH:3])=C1C=O
broken S1–H4; formed S1–C2, O3–H4
reaction energy -87 ± 3 kJ/mol, activation energy 190 ± 3 kJ/mol

O=CC(C(C[SH:2])=[CH2:1])=[C:3]=O>>O=CC1=C([CH3:1])C[S:2][C:3]1=O
broken S2–H4; formed C1–H4, S2–C3
reaction energy -131 ± 3 kJ/mol, activation energy 199 ± 3 kJ/mol